Lowest calculated barriers found (gas phase, electronic energies; products apart; machine-learned potential)

# CNN(CS)C(C)=C=S

| product | barrier (kcal/mol) | reaction energy (kcal/mol) | kind |
|---|---|---|---|
| CNN1CS[C@@H]2S[C@@]21C | 27 ± 2 | -23 ± 1 |  |
| C=[NH+]N(CS)/C(C)=C/[S-] | 39 ± 2 | 24 ± 1 | [1,5] hydrogen shift |
| CN/[N+](C[S-])=C(/C)C=S | 42 ± 1 | 11 ± 1 | [1,5] hydrogen shift |
| C/C(C=S)=N/CS.C=N | 42 ± 1 | -7 ± 1 |  |
| C/N=N\CS.CC#CS | 43 ± 1 | 32 ± 1 |  |
| C/C(C=S)=N\CS.C=N | 46 ± 1 | -10 ± 1 |  |


# C[Si@@H](OBr)[C@]12C[C@H]1C2

| product | barrier (kcal/mol) | reaction energy (kcal/mol) | kind |
|---|---|---|---|
| C[Si@@H](Br)O[C@]12C[C@H]1C2 | 34 ± 1 | -48 ± 1 |  |
| C[Si@@](O)(Br)[C@]12C[C@H]1C2 | 39 ± 1 | -77 ± 1 |  |
| C=CC(=C)[SiH](C)OBr | 44 ± 1 | -22 ± 1 |  |